Calculated reactions and barriers (gas phase, electronic energies; relative to separate molecules)

reactant: CC(C=[CH2:4])=[CH2:3].OB(O)/[CH:1]=[CH:2]/CCl
product: CC1=C[CH2:4][C@@H:1](B(O)O)[C@H:2](CCl)[CH2:3]1
bonds: formed C1–C4, C2–C3
barrier: 23.5 ± 0.8 kcal/mol
reaction energy: -43.0 ± 0.8 kcal/mol

reactant: C=[CH:4]C(C)=[CH2:3].OB(O)/[CH:1]=[CH:2]/CCl
product: C=[C:4]=C(C)[CH2:3][CH:1](B(O)O)[CH2:2]CCl
bonds: broken C4–H5; formed C1–C3, C2–H5
barrier: 42.5 ± 0.9 kcal/mol
reaction energy: -8.0 ± 0.8 kcal/mol

reactant: CC(C=[CH2:3])=[CH2:2].OB(O)/[CH:1]=C/CCl
product: CC(=C[CH2:3]/[C:1](=C\CCl)B(O)O)[CH3:2]
bonds: broken C1–H4; formed C1–C3, H4–C2
barrier: 42.7 ± 2.2 kcal/mol
reaction energy: -20.9 ± 0.8 kcal/mol

reactant: C=C[C:3](C)=[CH2:2].OB(/C=C/CCl)[OH:1]
product: C=C[CH:3](C)[CH2:2][O:1]B(O)/C=C/CCl
bonds: broken O1–H4; formed O1–C2, H4–C3
barrier: 64.1 ± 0.8 kcal/mol
reaction energy: -6.2 ± 0.8 kcal/mol

reactant: CC(C=[CH2:4])=[CH2:3].ClC/[CH:2]=[CH:1]/c1ccncc1
product: CC1=C[CH2:4][C@H:1](c2ccncc2)[C@@H:2](CCl)[CH2:3]1
bonds: formed C1–C4, C2–C3
barrier: 22.1 ± 1.1 kcal/mol
reaction energy: -43.9 ± 1.1 kcal/mol

reactant: CC(C=[CH2:4])=[CH2:3].FC/[CH:1]=[CH:2]/CCl
product: CC1=C[CH2:4][C@@H:1](CF)[C@H:2](CCl)[CH2:3]1
bonds: formed C1–C4, C2–C3
barrier: 22.3 ± 0.8 kcal/mol
reaction energy: -46.7 ± 0.8 kcal/mol